Easiest reactions found, calculated (gas phase, no zero-point energy; relative to separate molecules; products apart, ions in contact; closed-shell steps only)

Start: CN.O=S(=O)(Cl)CC1CC1
1. CNS(=O)(=O)CC1CC1.Cl; barrier 22 ± 1 kcal/mol, reaction energy -8 ± 1 kcal/mol
2. CNS(=O)(O)(Cl)CC1CC1; barrier 49 ± 1 kcal/mol, reaction energy 39 ± 1 kcal/mol
3. C[NH3+].O=S(=O)=CC1CC1.[Cl-]; barrier 50 ± 1 kcal/mol, reaction energy 15 ± 1 kcal/mol


Start: CC[C@]12N[C@H]1NCS2
1. CCC1(N)C=NCS1; barrier 55 ± 1 kcal/mol, reaction energy -19 ± 1 kcal/mol
2. C/C=C1/SCNC1N; barrier 59 ± 2 kcal/mol, reaction energy -11 ± 1 kcal/mol
3. CCC1=NC1NCS; barrier 64 ± 1 kcal/mol, reaction energy 19 ± 1 kcal/mol
4. CCC1=NCNCS1; barrier 67 ± 1 kcal/mol, reaction energy -18 ± 1 kcal/mol


Start: C#CNN1CC1(C)S
1. C=C=N.CC1(S)C=N1; barrier 35 ± 1 kcal/mol, reaction energy -10 ± 1 kcal/mol
2. C/C(S)=N\CC=C=N; barrier 45 ± 1 kcal/mol, reaction energy -55 ± 1 kcal/mol
3. CC1(S)CN1N1C=C1; barrier 69 ± 1 kcal/mol, reaction energy 27 ± 1 kcal/mol


Start: O=S(=O)(Cl)CO.Oc1ccccc1
1. O=S(O)(Cl)(CO)Oc1ccccc1; barrier 35 ± 1 kcal/mol, reaction energy 33 ± 1 kcal/mol


Start: CSCC(=O)N(C)CCC(C)=O
1. C=C(O)N(C)CCC(C)=O.C=S; barrier 55 ± 1 kcal/mol, reaction energy 52 ± 1 kcal/mol
2. C/N=C(\O)CSC.C=CC(C)=O; barrier 66 ± 1 kcal/mol, reaction energy 35 ± 1 kcal/mol
3. C=CC(C)=O.CNC(=O)CSC; barrier 70 ± 1 kcal/mol, reaction energy 18 ± 1 kcal/mol
4. C=C=O.CCN(C)C(=O)CSC; barrier 92 ± 1 kcal/mol, reaction energy 29 ± 1 kcal/mol


Start: O=CO.O=S(=O)(Cl)CC(F)(F)F
1. O=S(Cl)(=CC(F)(F)F)OC(O)O; barrier 45 ± 1 kcal/mol, reaction energy 43 ± 1 kcal/mol


Start: CN(Cc1cccs1)C(=O)CC1CC1
1. C=C1CC=CS1.C=NC(=O)CC1CC1; barrier 70 ± 1 kcal/mol, reaction energy 46 ± 1 kcal/mol
2. C=C(C)CC(=O)N(C)Cc1cccs1; barrier 70 ± 2 kcal/mol, reaction energy -10 ± 1 kcal/mol
3. CN(CC=C=CC=S)C(=O)CC1CC1; barrier 101 ± 1 kcal/mol, reaction energy 48 ± 1 kcal/mol


Start: CC1(C/C=N/S)CO1
1. C=CN(S)CC(C)=O; barrier 44 ± 1 kcal/mol, reaction energy -14 ± 1 kcal/mol
2. CC1(CC#[N+][S-])CO1.[H][H]; barrier 56 ± 1 kcal/mol, reaction energy 34 ± 1 kcal/mol
3. CC(C=O)C/C=N/S; barrier 57 ± 2 kcal/mol, reaction energy -18 ± 1 kcal/mol
4. C/C(=C/C=N/S)CO; barrier 58 ± 1 kcal/mol, reaction energy -12 ± 1 kcal/mol
5. C=C(CO)C/C=N/S; barrier 61 ± 1 kcal/mol, reaction energy -6 ± 1 kcal/mol
6. CC1(/C=C/NS)CO1; barrier 65 ± 1 kcal/mol, reaction energy 5 ± 1 kcal/mol